Substituent effects on [R]COC (loss of methane), calculated (electronic energies, gas phase; closed-shell steps only; lowest routes found)

R = 4-fluorophenyl: COCc1ccc(F)cc1 → C.O=Cc1ccc(F)cc1

barrier, kcal/mol
COCF → C.O=CF: 87.0 ± 2.0
COCC(C)=O → C.CC(=O)C=O: 87.3 ± 2.0
COCBr → C.O=CBr: 87.7 ± 2.0
COCO → C.O=CO: 87.8 ± 2.0
COCCl → C.O=CCl: 87.9 ± 2.0
COCc1ccc(C)cc1 → C.Cc1ccc(C=O)cc1: 88.0 ± 2.0
COCOC(C)=O → C.CC(=O)OC=O: 88.0 ± 2.0
COCc1ccc(OC)cc1 → C.COc1ccc(C=O)cc1: 88.0 ± 2.0
COCOC(F)(F)F → C.O=COC(F)(F)F: 88.1 ± 2.1
COCc1ccncc1 → C.O=Cc1ccncc1: 88.1 ± 2.1
COCc1ccc(F)cc1 → C.O=Cc1ccc(F)cc1: 88.2 ± 2.1
COCc1ccc(Cl)cc1 → C.O=Cc1ccc(Cl)cc1: 88.2 ± 2.1
COCC(F)F → C.O=CC(F)F: 89.0 ± 2.1
COCC(=O)OC → C.COC(=O)C=O: 89.1 ± 2.0
COCc1cccs1 → C.O=Cc1cccs1: 89.2 ± 2.1
COCOC → C.COC=O: 89.4 ± 2.0
COCCC#N → C.N#CCC=O: 89.6 ± 2.1
COCc1ccc(N)cc1 → C.Nc1ccc(C=O)cc1: 90.1 ± 2.1
COCSC → C.CSC=O: 90.2 ± 2.0